Calculated reaction energies (electronic energies, gas phase; products apart; from a machine-learned potential, ±0.5 kcal/mol)

reaction, reaction energy (kcal/mol)
C#C[C@@]1(F)[C@H]2C(=O)[C@@]21C>>C#C/C(F)=C/C(C)=C=O,-22
C#C[C@@]1(F)[C@H]2C(=O)[C@@]21C>>C#CC1(F)C=C(O)C1=C,-7
CC1(N)C(O)=C1Cl>>C/C(N)=C(/Cl)[C]O,-12
CC1(N)C(O)=C1Cl>>C/C(N)=C(/O)[C]Cl,-6
CC1(N)C(O)=C1Cl>>CC1=C(Cl)C1=O.N,-6
CC1(N)C(O)=C1Cl>>CC1=C(Cl)C1(N)O,-8
CCC1=CCSO1>>CCC(=O)C1CS1,-14
CC(=O)C1C[C+]1CCO>>CC1=[O+][C@@]12C[C@@H]2CCO,5